Lowest calculated barriers found (electronic energies, gas phase; reactants and products apart; from a machine-learned potential)

C=C(C)C1=CC1CCC
  C=CC[C@H]1C[C@@H]1C(=C)C   Ea = 45.0 ± 0.4 kcal/mol; ΔE -18.9 ± 0.4 kcal/mol
  CCCC1=CC1=C(C)C   Ea = 65.1 ± 0.4 kcal/mol; ΔE +5.0 ± 0.4 kcal/mol
  CCCCC(C)=C1C=C1   Ea = 94.2 ± 0.5 kcal/mol; ΔE +11.6 ± 0.4 kcal/mol
CN(C)C1COC(=O)C1
  CNC.O=C1C=CCO1   Ea = 54.3 ± 0.7 kcal/mol; ΔE +18.3 ± 0.6 kcal/mol
  CN(C)C1C=C(O)OC1   Ea = 78.7 ± 0.6 kcal/mol; ΔE +23.7 ± 0.6 kcal/mol
  CN(C)C(C=C=O)CO   Ea = 80.5 ± 0.6 kcal/mol; ΔE +29.7 ± 0.6 kcal/mol
  CN(C)C(C=O)CC=O   Ea = 84.5 ± 0.6 kcal/mol; ΔE +22.8 ± 0.6 kcal/mol
  CN1CC(=O)CC1CO   Ea = 85.3 ± 0.6 kcal/mol; ΔE +9.4 ± 0.6 kcal/mol
  C=C(CC(=O)O)N(C)C   Ea = 87.9 ± 0.7 kcal/mol; ΔE +3.0 ± 0.6 kcal/mol
  CN1C[C@]2(O)C[C@H]1CO2   Ea = 89.7 ± 0.6 kcal/mol; ΔE +14.9 ± 0.6 kcal/mol
CC(C)(O)SCO
  C=S.CC(C)=O.O   Ea = 36.6 ± 0.5 kcal/mol; ΔE +27.2 ± 0.5 kcal/mol
  C=O.CC(C)(O)S   Ea = 49.6 ± 0.5 kcal/mol; ΔE +19.7 ± 0.5 kcal/mol
  CC(C)=O.OCS   Ea = 50.0 ± 0.5 kcal/mol; ΔE +11.8 ± 0.5 kcal/mol
  C=C(C)O.OCS   Ea = 61.9 ± 0.5 kcal/mol; ΔE +22.8 ± 0.5 kcal/mol
  C.CC(=O)SCO   Ea = 86.0 ± 0.5 kcal/mol; ΔE +1.3 ± 0.5 kcal/mol
C=C1C2=NC12Cl.NNCC1=CC1
  C=C1C(Cl)=N[C@H]1[C@@H]1C=C1CNN   Ea = 9.3 ± 0.9 kcal/mol; ΔE -79.6 ± 0.8 kcal/mol
  NNC[C@]12C[C@H]1CC1=C3N2[C@@]13Cl   Ea = 21.0 ± 0.9 kcal/mol; ΔE -16.6 ± 0.9 kcal/mol